Easiest reactions found, calculated (gas phase, no zero-point energy; products apart; ±0.4 kcal/mol)

From NCOP1BC1
- B/C=P/OCN: Ea = 34.7 kcal/mol, energy change -14.1 kcal/mol
- B1C=P1.NCO: Ea = 39.7 kcal/mol, energy change +10.0 kcal/mol
- C=N.C=[BH-]P=[OH+]: Ea = 41.0 kcal/mol, energy change +20.7 kcal/mol
- C=O.C=[BH-]P=[NH2+]: Ea = 43.3 kcal/mol, energy change +16.6 kcal/mol  (loss of formaldehyde)